Computed reactions, easiest found (gas phase, electronic energies; products apart)

{"reactant": "CC(C)C(=O)ON1CC1N", "reactions_kj_mol": [{"product": "C=NC(N)OC(=O)C(C)C", "barrier": 124, "reaction_energy": -192, "error": 3}, {"product": "CC(C)C(=O)ONCC=N", "barrier": 187, "reaction_energy": -49, "error": 3}]}

---

{"reactant": "CC(=O)CC(=O)/C=C(\\C)[O-]", "reactions_kj_mol": [{"product": "C=C([O-])CC(=O)CC(C)=O", "barrier": 151, "reaction_energy": 73, "error": 2, "type": "[1,5] hydrogen shift"}, {"product": "C=C([O-])C(C(C)=O)C(C)=O", "barrier": 169, "reaction_energy": 68, "error": 2, "type": "[1,3] shift of a group"}]}

---

{"reactant": "CC/C(=N/OCl)C(C)CC", "reactions_kj_mol": [{"product": "CC/C(C(C)CC)=[N+](/[O-])Cl", "barrier": 108, "reaction_energy": -52, "error": 9, "type": "[1,2] shift of a group"}, {"product": "CC/C(C)=C(/CC)N=O.Cl", "barrier": 111, "reaction_energy": -64, "error": 9, "type": "loss of hydrogen chloride"}, {"product": "C/C=C(/NOCl)C(C)CC", "barrier": 276, "reaction_energy": 49, "error": 3, "type": "[1,3] hydrogen shift"}, {"product": "C/C=C(/CC)NOCl.C=C", "barrier": 295, "reaction_energy": 155, "error": 3, "type": "loss of ethylene"}]}